Calculated reactions, lowest barriers found (gas phase, electronic energies; reactants and products apart; closed-shell steps only; from a machine-learned potential)

C[C@H](F)CCO[C@H](C)N

| product | barrier (kcal/mol) | reaction energy (kcal/mol) |
|---|---|---|
| CC(F)CCO.CC=N | 54.1 ± 0.6 | +15.0 ± 0.6 |
| C.CC(F)CCOC=N | 89.5 ± 0.6 | +7.5 ± 0.6 |

BC#COC1=NOS1

| product | barrier (kcal/mol) | reaction energy (kcal/mol) |
|---|---|---|
| BC#COC(=S)N=O | 28.3 ± 2.1 | -5.6 ± 2.1 |

C=C1CC=C(NP)C1

| product | barrier (kcal/mol) | reaction energy (kcal/mol) |
|---|---|---|
| C=C1CC/C(=N/P)C1 | 72.6 ± 0.6 | +0.2 ± 0.6 |
| C[C@]12C/C(=N\P)[C@H]1C2 | 78.6 ± 0.7 | +25.0 ± 0.6 |
| C[C@]12C=C(NP)[C@H]1C2 | 107.1 ± 0.6 | +40.4 ± 0.6 |

CC(=C=O)OC1CNO1

| product | barrier (kcal/mol) | reaction energy (kcal/mol) |
|---|---|---|
| CC1=C([O-])[NH+]2CC(O1)O2 | 9.8 ± 0.6 | +7.6 ± 0.6 |
| C=N.CC(=C=O)OC=O | 37.3 ± 2.1 | -42.8 ± 0.6 |

CCS[C@]1(C)C[C@@H]1OC

| product | barrier (kcal/mol) | reaction energy (kcal/mol) |
|---|---|---|
| CCS/C(C)=C(/C)OC | 69.2 ± 0.6 | -10.4 ± 0.6 |
| C=C(SCC)C(C)OC | 74.5 ± 2.1 | -10.4 ± 0.6 |

C/N=C(/O)NBr.OOC(O)CS

| product | barrier (kcal/mol) | reaction energy (kcal/mol) |
|---|---|---|
| CN[C@](O)(NBr)OO[C@@H](O)CS | 38.5 ± 0.8 | -13.8 ± 0.8 |